Calculated reactions (electronic energies, gas phase; closed-shell steps only)

reactant: CC#C[CH2:1][CH:2](C)[Cl:3]
product: CC#C/[CH:1]=[CH:2]/C.[ClH:3]
bonds: broken C1–H4, C2–Cl3; formed Cl3–H4
barrier: 2.47 ± 0.02 eV

reactant: CC#CC[CH:1]([CH3:2])[Cl:3]
product: CC#CC[CH:1]=[CH2:2].[ClH:3]
bonds: broken C1–Cl3, C2–H4; formed Cl3–H4
barrier: 2.59 ± 0.02 eV

reactant: C[C:1]#C[CH2:2][CH:3](Cl)[CH3:4]
product: C[CH:1]=C=[CH2:2].Cl[CH:3]=[CH2:4]
bonds: broken C2–C3, C4–H5; formed C1–H5
barrier: 2.85 ± 0.02 eV

reactant: CC#CC[CH:1]([CH3:2])[Cl:3]
product: CC#CC[CH2:1][CH2:2][Cl:3]
bonds: broken C1–Cl3, C2–H4; formed C1–H4, C2–Cl3
barrier: 3.45 ± 0.02 eV

reactant: CC[C:1]1([OH:2])C[NH:3][S:4]1
product: CC[C:1](C[NH2+:3][S-:4])=[O:2]
bonds: broken C1–S4, O2–H5; formed N3–H5
barrier: 1.26 ± 0.02 eV

reactant: CC[C:1]1([OH:2])CN[S:3]1
product: CC[C:1](CN[SH:3])=[O:2]
bonds: broken C1–S3, O2–H4; formed S3–H4
barrier: 1.47 ± 0.02 eV

reactant: CC[C:1]1(O)[CH2:2][NH:3][S:4]1
product: CC[C:1](O)=[S:4].[CH2:2]=[NH:3]
bonds: broken C1–C2, N3–S4
barrier: 2.14 ± 0.09 eV

reactant: C[CH2:1][C:2]1([OH:3])CNS1
product: C/[CH:1]=[C:2]1\CNS1.[OH2:3]
bonds: broken C1–H4, C2–O3; formed O3–H4
barrier: 3.15 ± 0.02 eV

reactant: O=C(C=[NH:1])C[CH:2]=[O:3]
product: O=C1C=[N:1][CH:2]([OH:3])C1
bonds: broken N1–H4; formed N1–C2, O3–H4
barrier: 1.76 ± 0.02 eV

reactant: N=CC(=O)[CH2:1]C=[O:2]
product: N=CC(=O)/[CH:1]=C\[OH:2]
bonds: broken C1–H3; formed O2–H3
barrier: 2.68 ± 0.02 eV

reactant: N=CC(=[O:1])[CH2:2]C=O
product: N=C/C([OH:1])=[CH:2]\C=O
bonds: broken C2–H3; formed O1–H3
barrier: 2.69 ± 0.02 eV

reactant: O=C([CH:2]=[NH:1])[CH2:3]C=[O:4]
product: O=C1[CH:2]([NH2:1])[O:4]C=[CH:3]1
bonds: broken C3–H5; formed N1–H5, C2–O4
barrier: 2.96 ± 0.02 eV

reactant: N=[CH:1]C(CC=O)=[O:2]
product: N=[C:1]=C(CC=O)[OH:2]
bonds: broken C1–H3; formed O2–H3
barrier: 3.47 ± 0.03 eV